Isomers, calculated energies in kcal/mol (electronic energies, gas phase; best shapes found; from a machine-learned potential, ±0.6 kcal/mol)

O=C=NC/C=C/c1ccncc1 < C=C/C=C1/C=CN=CC1N=C=O < C=CC(OC#N)c1ccncc1 < N#COC1(c2ccncc2)CC1 < C=C[C@H]1OC2=N[C@@H]3C=C1[C@H]2C=N3
0.0, 28.2, 28.6, 34.0, 106.4

BC1=C(Cl)[C@](N)(F)S[C@H]1CC < CCC1=[S+][C@@](N)(F)[C@]2(Cl)[BH2-][C@H]12 < BC(/C=C/C)=C(\Cl)C(N)(F)S < B[C@H]1[C@H](CC)S[C@]2(F)N[C@]12Cl
0.0, 2.5, 24.6, 27.1

C/C=C\C(Cl)=N\S < C/C=C/C(Cl)=[NH+]\[S-] < CC=C=C(Cl)NS
0.0, 5.7, 26.5

O=C=CC1=NCOC1 < O=C=C=C1COCN1 < OC#CC1=NCOC1 < C=NC(C#CO)C=O < C=NC1(C#CO)CO1 < OC#C[C-]1COC=[NH+]1
0.0, 13.0, 33.7, 47.4, 63.6, 72.4

COC(=O)/C=C/CN=C=O < C=CC(OC#N)C(=O)OC < C=C/C(OC#N)=C(\O)OC
0.0, 31.8, 55.0

O=CCONC(=O)Cl < O=CCO/N=C(\O)Cl < O=C(Cl)N1OCC1O < O/C=C/O/N=C(\O)Cl
0.0, 9.2, 11.2, 20.0